Loss of ethylene, calculated (gas phase, electronic energies; products apart; closed-shell steps only; machine-learned potential, ±3 kJ/mol)

(reaction energy, barrier; kJ/mol)
CCOCP1CN1>>C=C.OCP1CN1  +84  296
C/C=C(\OCC)C(Cl)C=N>>C=C.CCC(=O)C(Cl)C=N  +26  184
C=CC(CF)CCC>>C=C.CC/C=C/CF  +106  326
CCN[C@]1(NC)CN[C@H]1O>>C=C.CN[C@@]1(N)CN[C@H]1O  +90  337
C=C[C@](N)(CC)[C@@H](C)F>>C/C=C(\N)C(C)F.C=C  +85  250
C=CC(C)(CC)CF>>C/C=C(\C)CF.C=C  +100  248